Calculated relative energies of isomers, kcal/mol (gas phase, electronic energies; best shapes found; from a machine-learned potential)

N#CCCC(=O)N=[N+]=[N-]  0.0
N#CCCc1nnno1  15.1 ± 0.6
[N-]=[N+]=NC(=O)CC=C=N  27.2 ± 0.6

C1=C2CC[SiH2]NC=C2NC1  0.0
N=CC1=C2CC[SiH2]C2CN1  17.3 ± 0.7
C=[NH+][C-](C=N)C1=C[SiH2]CC1  40.3 ± 0.7

C[C@@H]1CCC[C@@H]1[C@H](N)O  0.0
C=C([C@H](N)O)[C@H](C)CC  14.8 ± 0.6
CC[C@@H](C)[C@@]1(C)N[C@@H]1O  26.1 ± 0.6

CC(C)(C)c1cn[nH]n1  0.0
CC(C)(C)c1cnn[nH]1  4.2 ± 0.6
CC(C)Cc1cnn[nH]1  5.4 ± 0.6
CC(C)(C)C1C=NN=N1  28.0 ± 0.6

BC(=C)S  0.0
C=C1[BH2-][SH+]1  2.7 ± 0.3
C1[BH-]2[SH+]C12  10.9 ± 0.3

CCC(N)N(C)C=S  0.0
CCC1NSCN1C  14.8 ± 0.6
CC1CNSCN1C  16.3 ± 0.6
CC/C=N/SCNC  20.8 ± 0.6